[1,3] shift of a group, calculated (gas phase, no zero-point energy; closed-shell steps only)

(reaction energy, barrier; eV)
CC1CN1C(=O)CF | CC1CN=C(CF)O1 | -0.68 ± 0.02 | 1.79 ± 0.02
CON1NCC1=C=O | CO/N=C1\CNC1=O | -2.43 ± 0.02 | 1.34 ± 0.09
C=C1N(C)OCC1(Cl)OC | C/N=C1\COCC1(Cl)OC | -1.39 ± 0.03 | 2.09 ± 0.09
C=C(NO)O/C(=C/C)OC | C/C=C(/CC(=O)NO)OC | -1.29 ± 0.03 | 2.62 ± 0.03